Calculated reaction path (gas phase, electronic energies; from a machine-learned potential, ±0.7 kcal/mol)

C=NOC#CC(=O)O → C#N.O=C=CC(=O)O (loss of hydrogen cyanide)

Reactant (Å):
C 1.6 1.6 0.5
N 1.2 2.4 -0.5
O 0.2 1.8 -1.3
C -0.3 0.7 -0.9
C -0.8 -0.4 -0.6
C -1.4 -1.6 -0.2
O -2.3 -2.2 -0.8
O -0.8 -2.2 0.9
H 2.4 2.0 1.1
H 1.1 0.7 0.8
H -1.3 -3.0 1.0

Transition state (Å), 6 kcal/mol above it:
C 1.6 1.3 0.7
N 1.6 2.3 -0.0
O 0.2 2.1 -1.2
C -0.3 1.0 -1.0
C -0.6 -0.1 -0.6
C -1.3 -1.4 -0.3
O -2.2 -1.8 -1.0
O -0.8 -2.0 0.7
H 2.3 1.2 1.5
H 0.9 0.4 0.5
H -1.3 -2.9 0.8

Product (Å), at -72 kcal/mol:
C 2.9 1.3 2.1
N 2.1 1.2 1.3
O -1.1 1.8 -2.4
C -0.9 1.0 -1.6
C -0.6 0.1 -0.7
C -1.4 -1.1 -0.6
O -2.3 -1.4 -1.4
O -1.0 -1.9 0.4
H 3.7 1.4 2.8
H 0.2 0.3 0.0
H -1.6 -2.7 0.3

Bond lengths, start to saddle to product (Å; atoms in order): C1–H10 1.09, 1.14, 3.51; N2–O3 1.47, 1.87, 4.91; C5–H10 2.55, 1.91, 1.08


N[C@@H]1CO[C@H](N[N+](=O)[O-])C1 → N[C@@H]1CO[C@H](/N=[N+](\[O-])O)C1 ([1,3] hydrogen shift)

Reactant (Å):
O 0.5 -1.4 0.3
C -0.8 -0.8 0.2
C -0.7 0.5 1.0
C 0.7 0.9 0.9
C 1.5 -0.4 0.8
N -1.0 -0.4 -1.2
N -1.2 -1.5 -2.1
O -1.6 -2.5 -1.6
O -0.9 -1.2 -3.2
N 0.9 1.6 -0.4
H -1.5 -1.5 0.5
H -0.9 0.2 2.1
H -1.4 1.2 0.7
H 1.1 1.5 1.7
H 1.8 -0.7 1.8
H 2.3 -0.4 0.1
H -0.4 0.3 -1.6
H 0.4 2.5 -0.4
H 1.8 1.8 -0.6

Transition state (Å), 43 kcal/mol above it:
O 0.5 -1.4 0.6
C -0.7 -0.8 0.2
C -0.7 0.5 1.0
C 0.7 0.9 1.0
C 1.5 -0.4 0.8
N -0.8 -0.6 -1.2
N -1.2 -1.5 -2.0
O -1.6 -2.6 -1.7
O -1.0 -1.0 -3.2
N 1.0 1.8 -0.2
H -1.5 -1.5 0.5
H -1.1 0.3 2.0
H -1.4 1.2 0.6
H 1.0 1.4 1.9
H 2.0 -0.7 1.7
H 2.2 -0.3 -0.0
H -0.6 -0.1 -2.4
H 0.5 2.7 -0.1
H 1.9 2.0 -0.3

Product (Å), at 15 kcal/mol:
O 0.4 -1.4 0.6
C -0.8 -0.8 0.2
C -0.8 0.6 0.9
C 0.7 0.9 1.1
C 1.4 -0.4 0.7
N -0.8 -0.5 -1.3
N -1.0 -1.6 -1.9
O -1.3 -2.7 -1.5
O -1.0 -1.4 -3.3
N 1.1 2.1 0.3
H -1.6 -1.4 0.4
H -1.3 0.4 1.9
H -1.3 1.3 0.3
H 0.9 1.1 2.2
H 2.2 -0.7 1.3
H 1.9 -0.2 -0.3
H -0.8 -0.5 -3.4
H 0.6 2.9 0.6
H 2.1 2.2 0.4

Changing bonds at start, saddle and product (Å; atoms numbered as listed): N6–H17 1.02, 1.30, 2.10; O9–H17 2.28, 1.30, 0.97


NC(=O)[C@@H]1CO[C@@H](C(=O)OO)C1 → N=C(O)[C@@H]1CO[C@@H](C(=O)OO)C1 ([1,3] hydrogen shift)

Reactant (Å):
O 1.0 0.3 -0.9
C 0.4 1.1 0.0
C -0.6 0.3 0.8
C -0.3 -1.1 0.3
C 0.3 -0.9 -1.1
C -0.2 2.3 -0.6
O -0.5 3.4 -0.0
O -0.6 2.1 -1.9
O -1.3 3.3 -2.4
C 0.8 -1.7 1.2
N 0.9 -3.1 1.1
O 1.5 -1.1 2.0
H 1.2 1.5 0.7
H -0.6 0.4 1.8
H -1.6 0.5 0.4
H -1.2 -1.8 0.3
H -0.5 -0.8 -1.8
H 1.0 -1.7 -1.4
H -1.3 3.9 -1.6
H 0.3 -3.6 0.6
H 1.6 -3.5 1.7

Transition state (Å), 47 kcal/mol above it:
O 1.1 0.3 -0.9
C 0.5 1.1 0.0
C -0.6 0.3 0.8
C -0.3 -1.2 0.2
C 0.3 -0.9 -1.1
C -0.2 2.3 -0.6
O -0.5 3.3 0.0
O -0.5 2.1 -1.9
O -1.3 3.2 -2.4
C 0.6 -1.9 1.1
N 0.9 -3.2 1.2
O 1.5 -1.3 1.9
H 1.2 1.5 0.7
H -0.5 0.3 1.8
H -1.6 0.6 0.5
H -1.2 -1.8 0.1
H -0.5 -0.6 -1.9
H 0.9 -1.6 -1.5
H -1.3 3.8 -1.6
H 0.4 -3.9 0.7
H 1.7 -2.6 2.0

Product (Å), at 13 kcal/mol:
O 1.1 0.3 -1.0
C 0.4 1.0 0.0
C -0.7 0.1 0.7
C -0.3 -1.3 0.2
C 0.3 -0.9 -1.2
C -0.2 2.3 -0.5
O -0.4 3.3 0.2
O -0.5 2.2 -1.8
O -1.2 3.4 -2.2
C 0.6 -2.0 1.0
N 0.7 -3.3 1.3
O 1.5 -1.2 1.6
H 1.2 1.3 0.8
H -0.6 0.2 1.8
H -1.6 0.4 0.3
H -1.2 -1.9 0.0
H -0.5 -0.7 -1.9
H 1.0 -1.7 -1.6
H -1.2 3.9 -1.4
H -0.1 -3.7 0.8
H 2.1 -1.8 2.1

Bond lengths, start to saddle to product (Å; atoms in order): N11–H21 1.00, 1.32, 2.25; O12–H21 2.50, 1.32, 0.97